Calculated barriers (gas phase, no zero-point energy; relative to separate molecules; machine-learned potential)

product, barrier (kcal/mol)

# C=CC(C)(O)SC(=O)O
C=CC(C)=O.OC(O)=S	18.0 ± 0.6
C/C(O)=C\COC(O)=S	39.0 ± 0.6
C/C(O)=C/COC(O)=S	39.1 ± 0.6
C=CC(C)=O.O=C(O)S	43.0 ± 0.6
C=CC(=C)O.OC(O)=S	43.5 ± 0.6
C[C@@H]1OC(=O)S[C@@]1(C)O	54.4 ± 0.7
C=C=C(C)O.OC(O)=S	54.9 ± 0.6
C[C@@H]1OC(=O)S[C@]1(C)O	60.2 ± 0.7

---

# C/C(O)=C1\CCCC1(N)O
C/C(O)=C1\CCCC1=N.O	52.0 ± 0.7

---

# C[C@@H]1O[Si@@H]1O.O=CC1(Cl)CO1
C[C@@H]1O[Si@@]1(O)OC[C@]1(Cl)CO1	21.4 ± 0.8
C[C@@H]1O[Si@H](O)OC[C@@]1(Cl)C=O	33.4 ± 2.1
C[C@@H]1O[Si@@H]1O[C@@H](O)[C@]1(Cl)CO1	37.4 ± 0.8

---

# CC(=O)OC(C)(Cl)N=O
CC(=O)Cl.CC(=O)N=O	38.3 ± 0.6
C=C(Cl)N=O.CC(=O)O	55.3 ± 0.6
C=C(N=O)OC(C)=O.Cl	60.6 ± 0.7